Computed reactant, transition state and product (electronic energies, gas phase; ±2 kJ/mol)

COC/N=C(\C#N)NC=O → COC/N=C(C#N)/N=C/O ([1,3] hydrogen shift)

17
reactant, positions in Å
C 1.83 1.77 1.30
O 2.16 0.62 0.55
C 1.22 -0.39 0.65
N -0.01 -0.01 -0.04
C -0.74 -0.92 -0.53
C -0.44 -2.34 -0.45
N -0.18 -3.47 -0.37
N -1.93 -0.66 -1.19
C -2.42 0.61 -1.44
O -3.46 0.79 -2.02
H 1.67 1.52 2.35
H 2.66 2.46 1.21
H 0.92 2.25 0.91
H 1.67 -1.28 0.22
H 0.96 -0.58 1.70
H -2.48 -1.43 -1.53
H -1.77 1.41 -1.07

17
transition state, 188 kJ/mol above the reactant
C 1.90 1.72 1.35
O 2.24 0.57 0.59
C 1.27 -0.43 0.68
N 0.05 -0.02 -0.01
C -0.70 -0.91 -0.51
C -0.43 -2.34 -0.43
N -0.16 -3.46 -0.34
N -1.88 -0.61 -1.18
C -2.38 0.58 -1.42
O -3.47 0.42 -2.06
H 1.76 1.46 2.40
H 2.73 2.41 1.26
H 0.99 2.18 0.97
H 1.71 -1.32 0.23
H 1.01 -0.63 1.72
H -3.02 -0.81 -1.84
H -1.96 1.54 -1.15

17
product, 38 kJ/mol relative to the reactant
C 1.59 1.83 1.55
O 2.07 0.76 0.76
C 1.25 -0.36 0.82
N -0.02 -0.10 0.15
C -0.63 -1.04 -0.44
C -0.14 -2.41 -0.46
N 0.30 -3.48 -0.45
N -1.86 -0.88 -1.09
C -2.01 0.21 -1.72
O -3.15 0.52 -2.33
H 1.53 1.53 2.60
H 2.30 2.64 1.45
H 0.61 2.16 1.22
H 1.80 -1.18 0.35
H 1.02 -0.62 1.86
H -3.77 -0.20 -2.16
H -1.24 0.97 -1.84

Changing bonds at start, saddle and product (Å; atoms numbered as listed): N8-H16 1.01, 1.33, 2.29; O10-H16 2.47, 1.32, 0.97


O=C1C(S)N1CO → OC/N=C(/O)C=S

12
reactant, positions in Å
O -0.85 2.22 0.97
C -0.45 1.11 0.78
C -0.46 -0.33 1.07
S 0.42 -1.16 2.37
N 0.31 0.34 -0.04
C 0.08 0.08 -1.46
O 0.76 -1.07 -1.87
H -1.35 -0.88 0.76
H 0.92 -0.05 2.93
H -0.97 -0.11 -1.65
H 0.40 0.97 -2.00
H 1.70 -0.94 -1.69

12
transition state, 73 kJ/mol above the reactant
O 0.25 1.66 1.68
C 0.10 0.82 0.79
C -0.43 -0.52 1.12
S -0.36 -0.93 2.72
N 0.66 0.79 -0.43
C -0.04 0.16 -1.51
O 0.67 -0.95 -2.01
H -0.66 -1.28 0.38
H -0.08 0.39 3.01
H -1.04 -0.21 -1.24
H -0.17 0.93 -2.27
H 1.59 -0.68 -2.08

12
product, -78 kJ/mol relative to the reactant
O 0.53 1.43 1.79
C 0.15 0.64 0.78
C -0.34 -0.72 1.16
S -0.44 -1.21 2.70
N 0.22 1.09 -0.41
C -0.19 0.23 -1.51
O 0.63 -0.91 -1.65
H -0.62 -1.37 0.34
H 0.40 0.93 2.61
H -1.20 -0.15 -1.38
H -0.16 0.84 -2.41
H 1.52 -0.61 -1.85

Changing bonds at start, saddle and product (Å; atoms numbered as listed): C3-N5 1.51, 2.30, 2.46; S4-H9 1.34, 1.38, 2.30; O1-H9 3.48, 1.86, 0.97